Calculated reactions and barriers (gas phase, no zero-point energy; reactants and products apart; closed-shell steps only; from a machine-learned potential)

NC([SiH3])/C(=C/[NH2:1])[CH2:2][OH:3] → NC([SiH3])C(C=[NH:1])=[CH2:2].[OH2:3] (loss of water): broken N1-H4, C2-O3; formed O3-H4; reaction energy +42 ± 2 kJ/mol; activation energy 160 ± 2 kJ/mol

NC([SiH3])/C(=C/[NH2:1])[CH2:2]O → NC([SiH3])/C(C=[NH:1])=[CH:2]\O.[H:3][H:4] (loss of hydrogen): broken N1-H3, C2-H4; formed H3-H4; reaction energy +105 ± 2 kJ/mol; activation energy 266 ± 2 kJ/mol

N/C=C(\C[OH:1])[CH:2](N)[SiH3:3] → N/C=C(\C[O:1][SiH3:3])[CH2:2]N (rearrangement): broken O1-H4, C2-Si3; formed O1-Si3, C2-H4; reaction energy -97 ± 2 kJ/mol; activation energy 269 ± 2 kJ/mol

CC(F)C(=S)[OH:1].C[C:2]12C[C:3]1=[C:4]2Br → CC(F)C(=S)[O:1][C:3]C/[C:2](C)=[CH:4]/Br (two become one): broken O1-H5, C2-C3, C3-C4; formed O1-C3, H5-C4; reaction energy -49 ± 4 kJ/mol; activation energy 196 ± 4 kJ/mol

CO/C([NH:1]C)=[C:2](/Cl)OC → CO/C(=[N:1]\C)[CH:2](Cl)OC ([1,3] hydrogen shift): broken N1-H3; formed C2-H3; reaction energy -48 ± 3 kJ/mol; activation energy 190 ± 3 kJ/mol

CO/C(Cl)=[C:2](/[NH:1]C)[O:3]C → COC(Cl)=[C:2]=[N:1]C.C[OH:3] (loss of methanol): broken N1-H4, C2-O3; formed O3-H4; reaction energy +125 ± 3 kJ/mol; activation energy 252 ± 3 kJ/mol

CC(N=C=C(Cl)[OH:2])=[O:1] → CC(=[N+]=C=C(Cl)[O-:2])[OH:1] ([1,6] hydrogen shift): broken O2-H3; formed O1-H3; reaction energy +16 ± 2 kJ/mol; activation energy 96 ± 3 kJ/mol

CC(=O)[N:1]=C=C(Cl)[OH:2] → CC(=O)[NH+:1]=C=C(Cl)[O-:2] ([1,4] hydrogen shift): broken O2-H3; formed N1-H3; reaction energy -31 ± 2 kJ/mol; activation energy 141 ± 2 kJ/mol

CC(=O)N=[C:1]=C(Cl)[OH:2] → CC(=O)/N=[CH:1]/C(Cl)=[O:2] ([1,3] hydrogen shift): broken O2-H3; formed C1-H3; reaction energy -137 ± 2 kJ/mol; activation energy 179 ± 2 kJ/mol

CC(=O)N=C=[C:1]([OH:2])[Cl:3] → CC(=O)N=C=[C:1]=[O:2].[ClH:3] (loss of hydrogen chloride): broken C1-Cl3, O2-H4; formed Cl3-H4; reaction energy +75 ± 2 kJ/mol; activation energy 232 ± 9 kJ/mol

C1=C2CNC[N:2]2[NH:1]1 → C(C1=[N:2]CNC1)=[NH:1] (ring opening): broken N1-N2; reaction energy -221 ± 2 kJ/mol; activation energy 75 ± 2 kJ/mol

C1C2=[CH:1]N[N:2]2[CH2:4][NH:3]1 → C(C1=[N:2]N[CH2:1]1)[N:3]=[CH2:4] (rearrangement): broken N2-C4, N3-H5; formed C1-H5; reaction energy -25 ± 2 kJ/mol; activation energy 228 ± 2 kJ/mol

CONC(F)[NH2:1].NC/[C:2](S)=[CH:3]\Cl → CON[C@@H](F)[NH:1][C@@H:3](Cl)[C@@H:2](S)CN (addition): broken N1-H4; formed N1-C3, H4-C2; reaction energy -71 ± 4 kJ/mol; activation energy 254 ± 4 kJ/mol

C#[C:3][C:2]1([CH2:4][OH:5])[O+]=CC=[CH:1]1 → C#[C:3][CH2:4][C:2]1=[O+]C=C[CH:1]1[OH:5] (rearrangement): broken C2-C3, C4-O5; formed C1-O5, C3-C4; reaction energy +44 ± 2 kJ/mol; activation energy 235 ± 2 kJ/mol

O[CH2:4][C:1]1(C#[CH:3])C=CC=[O+:2]1 → O[CH:4]1[C:1](=C=[CH2:3])C=CC=[O+:2]1 (rearrangement): broken C1-O2, C4-H5; formed O2-C4, C3-H5; reaction energy -73 ± 2 kJ/mol; activation energy 386 ± 9 kJ/mol

CC1=[CH:1]NSC[CH:2]1[Cl:3] → CC1=[CH:2]CSN[CH:1]1[Cl:3] ([1,3] shift of a group): broken C2-Cl3; formed C1-Cl3; reaction energy +11 ± 2 kJ/mol; activation energy 128 ± 2 kJ/mol

C[C:1]1=C[NH:2][S:3][CH2:4]C1Cl → C[C@@H:1](C=[NH:2])[C@@H](Cl)[CH:4]=[S:3] (rearrangement): broken N2-S3, C4-H5; formed C1-H5; reaction energy +40 ± 2 kJ/mol; activation energy 261 ± 2 kJ/mol